Calculated reactions (electronic energies, gas phase; relative to separate molecules; closed-shell steps only; from a machine-learned potential)

CC1=NCC=N1.ClCC1(Cl)CO1

| product | barrier (kcal/mol) | kind |
|---|---|---|
| CC1=[N+]=CCN1CC(=O)CCl.[Cl-] | 36.8 ± 0.9 |  |
| CC1=N[C@@H]([C@H]2O[C@]2(Cl)CCl)CN1 | 60.1 ± 0.8 | addition |
| CC1=N[C@@H]([C@@H](Cl)[C@]2(Cl)CO2)CN1 | 62.1 ± 0.9 | addition |


Cc1cc(C(N)N)c[nH]1

| product | barrier (kcal/mol) | kind |
|---|---|---|
| CC1=NCC(C(N)N)=C1 | 49.7 ± 0.6 | [1,5] hydrogen shift |
| Cc1cc(C=N)c[nH]1.N | 57.8 ± 0.6 | loss of ammonia |


C=C(O)/C=C\C.C[C@@H]1C[Si@@H]1N

| product | barrier (kcal/mol) | kind |
|---|---|---|
| C/C(O)=C/[C@H](C)[Si@]1(N)C[C@H]1C | 45.5 ± 0.8 | addition |


C=C(S)C(C)(CCO)NC

| product | barrier (kcal/mol) | kind |
|---|---|---|
| CN[C@@]1(C)CCO[C@@]1(C)S | 55.4 ± 0.7 |  |
| CNC(C)(CCO)C(C)=S | 55.4 ± 0.7 | [1,3] hydrogen shift |
| C/C(S)=C(\C)CCO.C=N | 56.0 ± 0.7 |  |
| C/N=C(\C)CCO.C=CS | 75.0 ± 0.7 |  |
| C=C(S)C(C)(C)NC.C=O | 95.7 ± 0.7 | loss of formaldehyde |


C=C(NC)[C@@H]1O[C@]1(C)F

| product | barrier (kcal/mol) | kind |
|---|---|---|
| CNC1=COC(C)(F)C1 | 58.8 ± 0.6 | [1,3] shift of a group |
| CN/C(=C/C(C)=O)CF | 60.5 ± 0.7 |  |
| C/N=C(/C)[C@@H]1O[C@]1(C)F | 66.5 ± 0.6 | [1,3] hydrogen shift |
| C=C(F)C(O)C(=C)NC | 69.6 ± 0.6 |  |


C1=CSCCC1.N[C@@]12O[C@@H]1[C@@H]2Cl

| product | barrier (kcal/mol) | kind |
|---|---|---|
| NC(=O)[C@@H](Cl)[C@@H]1[C@@H]2CCCS[C@@H]21 | 8.1 ± 0.8 |  |


COC[C@@H](C)[C@@H](C)C#CCBr

| product | barrier (kcal/mol) | kind |
|---|---|---|
| C/C=C/OC.CC=C=CCBr | 57.9 ± 0.8 |  |
| C=CCOC.CC=C=CCBr | 60.3 ± 0.8 |  |
| C=O.CC(C)C(C)C#CCBr | 90.1 ± 2.1 | loss of formaldehyde |
| C#CCBr.C/C=C(/C)COC | 106.1 ± 0.8 |  |


N/C=C\OC#CO

| product | barrier (kcal/mol) | kind |
|---|---|---|
| C#CO.N=CC=O | 53.2 ± 0.5 |  |
| N=CCOC=C=O | 63.1 ± 0.5 |  |


OCC#C[SiH2]C(CS)NO

| product | barrier (kcal/mol) | kind |
|---|---|---|
| N=C(CS)[SiH2]C#CCO.O | 56.9 ± 0.7 | loss of water |
| OCC1=C[SiH2]C(NO)CS1 | 61.4 ± 0.7 |  |
| OC/C=C1/ONC(CS)[SiH2]1 | 65.0 ± 0.7 |  |
| ONC(CS)[SiH2]/C=C1\CO1 | 77.3 ± 0.7 |  |
| N=O.OCC#C[SiH2]CCS | 107.7 ± 0.7 |  |


CC(=O)[C@@]1(F)OC[C@H]1O

| product | barrier (kcal/mol) | kind |
|---|---|---|
| C/C(O)=C(\F)OCC=O | 36.3 ± 0.6 |  |
| C=CO.CC(=O)C(=O)F | 58.1 ± 0.6 | retro-[2+2] cycloaddition |
| CC(=O)C1(F)C=CO1.O | 79.7 ± 0.6 | loss of water |


C=C(CC#N)[SiH](S)OC

| product | barrier (kcal/mol) | kind |
|---|---|---|
| C=CCC#N.CO[SiH]=S | 47.1 ± 0.6 |  |
| C=C1C[C]NS[SiH]1OC | 55.4 ± 0.6 |  |
| CO[SiH](S)C/C=C\C#N | 68.4 ± 0.6 |  |
| C=C1CC=N[Si]1(S)OC | 75.8 ± 0.7 |  |
| C#C[SiH](S)OC.C=C=N | 76.2 ± 0.7 |  |
| C=C(CC#N)[SiH2]S.C=O | 76.5 ± 0.6 | loss of formaldehyde |
| C=C([C@@H]1C=N1)[Si@@H](S)OC | 77.7 ± 2.1 |  |
| C=C([C@@H]1C=N1)[Si@H](S)OC | 78.0 ± 2.1 |  |


C=C[C@@H]1COB(C)[C@H]1C#N

| product | barrier (kcal/mol) | kind |
|---|---|---|
| C=CC1C=C=NB(C)OC1 | 44.0 ± 0.7 | [1,3] shift of a group |
| CB1C=C=NC/C=C/CO1 | 54.5 ± 0.7 | [3,3] sigmatropic shift |
| C=CC1C=[O+][BH-](C)C1C#N | 66.5 ± 0.7 | hydrogen shift |
| C=C.CB1OCC=C1C#N | 67.8 ± 0.7 | loss of ethylene |
| C=CC1COB(C)C1=C=N | 83.5 ± 0.7 |  |
| C=CC(=C)C(C#N)B(C)O | 84.2 ± 0.7 |  |
| C/C=C1/COB(C)C1C#N | 91.1 ± 2.1 |  |
| CB1OC[C@H]2C=CC(=N)[C@H]12 | 105.5 ± 0.7 |  |